Calculated relative energies of isomers, eV (gas phase, no zero-point energy; best shapes found; machine-learned potential, ±0.02 eV)

isomer,energy
C[C@@H]1[C@H](F)CO[C@H]1C,0.00
C=CC(C)OCCF,1.00
C/C=C\COCCF,1.14
C[C@@H]1C[C@@H]1OCCF,1.34

isomer,energy
CC1=C(S)C(Br)CC1,0.00
C[C@@H]1C[C@@H](Br)CC1=S,0.06
C[C@@H]1CC[C@@H](Br)C1=S,0.14
CC1CCC(Br)=C1S,0.20
C=CC(Br)/C(S)=C/C,1.02

isomer,energy
CCC(P)C(=O)NC,0.00
CCC(P)/C(O)=N\C,0.59
CC[C@@H]1P[C@]1(O)NC,1.17
CC[C@@]1(P)[C@@H](O)N1C,1.75

isomer,energy
CCN(C)C(=S)CN=O,0.00
CCC/C(=N/C)SN=O,0.02
C=C(SN=O)N(C)CC,0.46

isomer,energy
C/C(C=C=O)=C/NC=O,0.00
CC1=C(C=O)C(O)N=C1,0.14
C/C(=C/N)C(=C=O)C=O,0.29
CC1=CNC(O)C1=C=O,0.36
CC(C=N)C(=C=O)C=O,0.40

isomer,energy
C/C=C1\N=CN=CS1,0.00
C/C=C1/N=CN=CS1,0.00
C=CC1=NCN=CS1,0.10
C=C=C1NCN=CS1,1.27